Addition, calculated reaction energy (gas phase, electronic energies; relative to separate molecules; closed-shell steps only)

reaction energy in kJ/mol
C#CCSC#N.NN=C=C(N)O>>C#CCSC(=N)/C(=N/N)C(=N)O  -195 ± 4
CN(C)C#CS.O=C(F)C(=O)F>>C[N+](C)=C=C(S)C([O-])(F)C(=O)F  25 ± 4
C=C=CC=C=S.CC1=CC2ON12>>C#C[C@H](C=C=S)[C@@]1(C)C[C@H]2ON21  -146 ± 4
N#CC1CN1.O=CN=C=C=S>>O=CN=C=CSN=C=C1CN1  29 ± 9
O=NC1=CC1.OCC1(Cl)CO1>>O/N=C1/C[C@H]1[C@H](O)[C@@]1(Cl)CO1  -240 ± 3
C/N=C/NN.N=CSN=C=O>>C=NC(NN)/C(O)=N\SC=N  11 ± 3